Loss of water, calculated barrier (gas phase, electronic energies; closed-shell steps only)

barrier in kcal/mol
- CCC(=O)/C(NC)=C(\C)CO → C=C(C)/C(=N/C)C(=O)CC.O: 39.4 ± 0.8
- CC/N=C/CO → C=C/N=C\C.O: 95.2 ± 0.4
- CC[C@@H](CO)[C@H](C)CO → C=C(CC)C(C)CO.O: 72.3 ± 0.4
- CC/N=C/CO → C=C/N=C/C.O: 94.2 ± 0.4
- C=C1C=CCC(O)NO1 → C=C1C=CCC=NO1.O: 55.6 ± 0.6
- C#CCOC1(O)COC1 → C#CCOC1=COC1.O: 80.8 ± 0.4
- O=C(O)/C=N/Cc1ccc(Cl)cc1 → O.O=C=C=NCc1ccc(Cl)cc1: 84.7 ± 1.0
- C/C=N\C(O)=C(/C)C(O)S → C/C=N\C(O)=C(/C)C=S.O: 37.1 ± 0.7
- C/N=C/CO → C=C=NC.O: 85.1 ± 0.3
- CCCSC(C)(C)O → C=C(C)SCCC.O: 73.8 ± 0.6
- CC(C)/C=N/CCO → C=C/N=C/C(C)C.O: 76.3 ± 0.6
- O=C1C=CC([O-])(O)C(c2ccccc2)=C1 → O.O=C1C=CC(=O)C(c2[c-]cccc2)=C1: 33.0 ± 0.6
- NCCCCCP(=O)(O)O → NCCCCCP(=O)=O.O: 48.6 ± 0.7
- C=NCCO → C=CN=C.O: 68.8 ± 0.4
- C[C@@H](NO)[C@H](F)CO → CC(=N)C(F)CO.O: 62.0 ± 0.6
- C=NO[C@@H]([SiH3])[C@](C)(O)CO → C=NOC([SiH3])C(=C)CO.O: 70.0 ± 0.7
- CN(C)C/N=C/CCO → C=C/C=N/CN(C)C.O: 69.0 ± 0.6
- CSC(O)(CO)CBr → CS/C(=C\O)CBr.O: 78.0 ± 0.6
- C[C@@H](C=N)[C@](C)(N)O → C=C(N)C(C)C=N.O: 59.5 ± 0.6